Calculated relative energies of isomers, kJ/mol (gas phase, no zero-point energy; best shapes found; machine-learned potential, ±3 kJ/mol)

isomer,energy
CN(CB(O)O)C(=O)CCF,0
CN(CB(O)O)/C(O)=C/CF,101
CN1[C@H](B(O)O)[C@]1(O)CCF,129
C[NH+](CB(O)O)/C([O-])=C/CF,133

isomer,energy
Cc1ccc(N(C)C)o1,0
CC#CCC(=O)N(C)C,62
CC1=CC1C(=O)N(C)C,132
CC#C/C=C(/O)N(C)C,147
CN(C)C(=O)CC1=CC1,160
C=C=C1CC1(O)N(C)C,256
CC1=C=CC(N(C)C)O1,276